[R]C(=C)C with hydrogen fluoride (addition): computed barriers against R (gas phase, electronic energies; relative to separate molecules; lowest routes found; ±0.02 eV)

R = trimethylsilyl: C=C(C)[Si](C)(C)C.F → CC(C)(F)[Si](C)(C)C

barrier relative to R = H, reaction energy (eV)
R = tert-butyl, -0.22, -0.76
R = hydroxymethyl, -0.38, -0.84
R = 4-chlorophenyl, -0.05, -0.67
R = propynyl, 0.08, -0.56
R = 2-oxopropyl, -0.19, -0.77
R = methylthio, -0.22, -0.63
R = oxiranyl, -0.07, -0.73
R = trimethylsilyl, -0.16, -0.54
R = cyanomethyl, 0.00, -0.79
R = H, 0.00, -0.75
R = 4-fluorophenyl, -0.07, -0.67
R = allyl, -0.16, -0.79
R = amino, -0.85, -0.89
(R = H: 1.88 eV)